Ring closure (ring of 5), calculated barrier and reaction energy (gas phase, no zero-point energy; closed-shell steps only; ±0.6 kcal/mol)

(barrier, reaction energy; kcal/mol)
C/C(O)=[O+]/CC(N)=O → CC1(O)OCC(=[NH2+])O1: 0, -3
N#Cc1ccc(C/[O+]=C\CO)cc1 → N#CC1=C[C@H]2C(=C[CH+]1)CO[C@H]2CO: 22, 8
C=CSC(=C)C(=O)O → [O-]/C(O)=C1/CCC=[S+]1: 42, 6
C=CC(CN)=C(C)C → C[C-](C)C1=CC[NH2+]C1: 49, 49
C=CC(F)=C=C=NC#CO → C=C/C(F)=C1/C#[N+][C-]=C1O: 61, 17
C/C([O-])=C/C(=O)CC=O → CC(=O)C1O[CH-]CC1=O: 70, 64